Computed reactant, transition state and product (gas phase, electronic energies; ±3 kJ/mol)

C/N=C(\Cl)C(C)CCO → C/N=C1\OCCC1C.Cl (loss of hydrogen chloride)

Reactant (Å):
C 0.460 -2.871 1.082
N 0.239 -1.445 1.189
C -0.277 -0.766 0.280
Cl -0.862 -1.481 -1.267
C -0.549 0.710 0.391
C -2.052 0.959 0.512
C 0.047 1.536 -0.746
C 1.559 1.460 -0.864
O 2.034 0.166 -1.199
H 1.358 -3.121 1.640
H 0.561 -3.206 0.051
H -0.379 -3.393 1.541
H -0.064 0.996 1.326
H -2.237 2.014 0.706
H -2.479 0.378 1.327
H -2.564 0.686 -0.410
H -0.227 2.580 -0.574
H -0.413 1.247 -1.694
H 2.024 1.701 0.093
H 1.905 2.197 -1.595
H 1.570 -0.131 -1.984

Transition state (Å), 88 kJ/mol above it:
C 0.523 -2.891 0.611
N 0.033 -1.579 0.927
C 0.063 -0.458 0.591
Cl -0.514 -1.171 -2.279
C -0.456 0.921 0.679
C -1.977 0.855 0.815
C -0.007 1.723 -0.541
C 1.438 1.360 -0.848
O 1.584 -0.046 -0.701
H 1.399 -3.091 1.222
H 0.761 -2.903 -0.451
H -0.254 -3.617 0.830
H -0.003 1.341 1.581
H -2.371 1.866 0.893
H -2.272 0.294 1.699
H -2.395 0.376 -0.068
H -0.120 2.788 -0.340
H -0.636 1.445 -1.385
H 2.128 1.823 -0.143
H 1.711 1.661 -1.859
H 1.017 -0.481 -1.427

Product (Å), at -22 kJ/mol:
C 0.572 -2.653 0.589
N -0.148 -1.457 0.996
C 0.168 -0.358 0.477
Cl 0.285 -1.318 -3.309
C -0.451 0.983 0.784
C -1.923 0.895 1.133
C -0.103 1.780 -0.469
C 1.245 1.191 -0.845
O 1.148 -0.206 -0.489
H 1.493 -2.746 1.167
H 0.837 -2.657 -0.469
H -0.048 -3.521 0.799
H 0.102 1.402 1.632
H -2.316 1.882 1.376
H -2.070 0.237 1.985
H -2.489 0.492 0.295
H -0.055 2.854 -0.303
H -0.832 1.576 -1.256
H 2.059 1.633 -0.268
H 1.482 1.241 -1.905
H 0.700 -1.032 -2.119

Changing bonds at start, saddle and product (Å; atoms numbered as listed): C3–Cl4 1.80, 3.01, 3.91; O9–H21 0.96, 1.02, 1.88; C3–O9 2.90, 2.04, 1.38; Cl4–H21 2.87, 1.88, 1.29


NC(O)(F)SC(=S)Cl → N=C(O)F.S=C(S)Cl

Reactant (Å):
N 0.357 -0.203 1.556
C -0.615 0.162 0.621
O -1.364 1.178 1.146
F -1.387 -0.919 0.331
S -0.028 0.842 -1.038
C 0.890 -0.439 -1.751
S 1.332 -1.870 -1.154
Cl 1.348 0.067 -3.362
H 0.875 0.605 1.870
H 0.975 -0.907 1.173
H -2.093 1.363 0.546

Transition state (Å), 74 kJ/mol above it:
N 0.316 -0.403 1.389
C -0.847 0.012 1.041
O -1.405 1.080 1.525
F -1.612 -0.770 0.348
S 0.028 1.091 -1.449
C 1.055 -0.136 -1.896
S 1.597 -1.481 -1.041
Cl 1.702 -0.035 -3.533
H 0.876 0.277 1.883
H 0.828 -0.993 0.593
H -2.247 1.240 1.079

Product (Å), at 28 kJ/mol:
N 0.212 -0.380 1.657
C -0.929 0.033 1.359
O -1.539 1.141 1.769
F -1.697 -0.672 0.539
S 0.265 1.168 -1.718
C 1.160 -0.095 -2.173
S 1.680 -1.457 -1.243
Cl 1.768 -0.255 -3.804
H 0.670 0.273 2.283
H 1.107 -1.070 -0.082
H -2.406 1.196 1.353

Changing bonds at start, saddle and product (Å; atoms numbered as listed): N1–H10 1.01, 1.12, 2.08; C2–S5 1.89, 2.85, 3.49; S7–H10 2.54, 1.87, 1.35


C#C[C@@H]1CCCN[Si@H]1CCO → C#C[C@@H]1CCCN[Si@H]1C=C.O (loss of water)

Reactant (Å):
C -3.168 -1.802 0.245
C -1.997 -1.541 0.384
C -0.601 -1.170 0.547
C -0.182 -1.056 2.028
C 1.333 -0.871 2.203
C 1.987 -0.016 1.105
N 1.146 1.073 0.605
Si -0.251 0.518 -0.237
C 0.047 0.347 -2.070
C 0.118 1.670 -2.828
O -1.141 2.322 -2.904
H -4.194 -2.047 0.119
H 0.018 -1.924 0.050
H -0.712 -0.208 2.465
H -0.511 -1.938 2.577
H 1.515 -0.421 3.180
H 1.826 -1.845 2.211
H 2.941 0.378 1.455
H 2.224 -0.656 0.252
H 1.058 1.839 1.252
H -1.363 1.460 0.041
H -0.731 -0.279 -2.515
H 0.996 -0.186 -2.191
H 0.869 2.326 -2.376
H 0.413 1.501 -3.862
H -1.443 2.505 -2.013

Transition state (Å), 267 kJ/mol above it:
C -3.026 -1.743 0.300
C -1.852 -1.486 0.414
C -0.450 -1.136 0.565
C 0.003 -1.140 2.041
C 1.523 -0.997 2.198
C 2.167 -0.071 1.152
N 1.332 1.062 0.762
Si -0.081 0.595 -0.123
C 0.039 0.519 -1.937
C 0.025 1.720 -2.729
O -1.594 1.547 -3.303
H -4.054 -1.986 0.197
H 0.148 -1.859 0.001
H -0.500 -0.316 2.550
H -0.333 -2.054 2.533
H 1.733 -0.620 3.200
H 1.998 -1.978 2.127
H 3.139 0.276 1.508
H 2.371 -0.645 0.244
H 1.221 1.740 1.500
H -1.137 1.567 0.258
H -1.341 0.678 -2.535
H 0.512 -0.338 -2.407
H -0.029 2.684 -2.234
H 0.552 1.755 -3.673
H -2.168 2.204 -2.884

Product (Å), at 26 kJ/mol:
C -3.143 -0.617 -0.036
C -1.956 -0.633 0.191
C -0.530 -0.602 0.477
C -0.238 -0.775 1.983
C 1.255 -0.976 2.280
C 2.189 -0.229 1.320
N 1.630 1.064 0.918
Si 0.222 1.050 -0.057
C 0.500 1.127 -1.893
C -0.139 2.012 -2.672
O -1.373 -1.481 -2.874
H -4.188 -0.610 -0.221
H -0.049 -1.406 -0.090
H -0.600 0.112 2.505
H -0.807 -1.620 2.373
H 1.447 -0.648 3.302
H 1.502 -2.038 2.233
H 3.150 -0.064 1.805
H 2.393 -0.861 0.449
H 2.300 1.811 0.876
H -0.680 2.173 0.276
H -1.101 -0.564 -2.950
H 1.200 0.445 -2.368
H -0.847 2.717 -2.254
H 0.018 2.062 -3.742
H -1.952 -1.472 -2.106

Bond lengths, start to saddle to product (Å; atoms in order): C9–H22 1.09, 1.51, 2.56; C10–O11 1.42, 1.73, 3.71; O11–H22 2.66, 1.19, 0.96